Computed reactions, easiest found (electronic energies, gas phase; products apart; closed-shell steps only; ±0.018 eV)

C[C@@H](F)[C@H](O)CNO

| product | reaction energy (eV) | barrier (eV) |
|---|---|---|
| C[C@@H](F)[C@H](O)C=N.O | -1.15 | 2.92 |
| C=CC(O)CNO.F | 0.74 | 2.94 |
| C/C=C(/O)CNO.F | 0.56 | 2.95 |
| C/C(F)=C\CNO.O | 0.63 | 3.33 |
| C[C@@H](F)[C@H](O)NCO | -1.58 | 3.83 |

CC[C@@H](N)[C@H](O)S

| product | reaction energy (eV) | barrier (eV) |
|---|---|---|
| CCC(N)C=S.O | 0.63 | 1.55 |
| CCC(N)C=O.S | 0.61 | 2.18 |
| CCCN.OC=S | 0.66 | 3.12 |
| CC/C(N)=C\S.O | 0.45 | 3.40 |

CC1=CC(O)(O)OCC1

| product | reaction energy (eV) | barrier (eV) |
|---|---|---|
| C/C(=C/C(=O)O)CCO | -0.28 | 1.71 |
| CC1=CC(=O)OCC1.O | -0.05 | 1.73 |
| C=C(C)CCOC(=O)O | -0.30 | 3.35 |
| C=C/C(C)=C\C(O)(O)O | 0.57 | 3.38 |

CC/C(CO)=C(/C)CO

| product | reaction energy (eV) | barrier (eV) |
|---|---|---|
| C=C(CC)C(C)(O)CO | -0.22 | 2.74 |
| C=C(CC)C(=C)CO.O | 0.36 | 2.94 |
| C=C(C)C(O)(CC)CO | -0.28 | 2.95 |
| CC[C@@H](CO)[C@@]1(C)CO1 | 0.25 | 3.07 |
| CC[C@@]1([C@H](C)CO)CO1 | 0.32 | 3.08 |
| C=C(C)/C(=C/O)CC.O | 0.08 | 3.52 |